Ring closure (ring of 4), calculated barrier and reaction energy (gas phase, electronic energies; closed-shell steps only; ±0.6 kcal/mol)

(barrier, reaction energy; kcal/mol)
C=C(C)C(=C=CN)[SiH](C)C | CC1=C([SiH](C)C)/C(=C\N)C1 | 38 | -5
C/C(N)=C1/CC=CN=N1 | C[C@]1(N)C2=NN=C[C@H]1C2 | 60 | 60
C=C(C)c1cnco1 | CC1=C2OC=NC2C1 | 61 | 45
C/C=C(\CN(C)N)N=N | CC1NN=C1CN(C)N | 36 | 4
C=CC(=O)C(N=C)=C(C)C | C=CC(=O)C1=NCC1(C)C | 38 | 0
C=C=C/C(=C/C)N/N=C/OC | C=C1C=C(N/N=C/OC)C1C | 31 | -9
C=C(C)/C=C/NC(C)C | CC1=CC(NC(C)C)C1 | 40 | 15
C=C(O)C(=O)NC | CNC1=C(O)CO1 | 75 | 53
N/C(C(=O)F)=C(/F)Cl | NC1=C(F)OC1(F)Cl | 58 | 37
C=C(C)/C(=C/O)CC | CCC1=C(C)CC1O | 38 | 8